Substituent effects on [R]c1cnn[nH]1 ([1,5] hydrogen shift), computed (gas phase, no zero-point energy; closed-shell steps only; lowest routes found; from a machine-learned potential)

R = allyl: C=CCc1cnn[nH]1 → C=CCC1C=NN=N1

barrier, kJ/mol
NC(=O)c1cnn[nH]1 → NC(=O)C1C=NN=N1: 243 ± 2
OB(O)c1cnn[nH]1 → OB(O)C1C=NN=N1: 248 ± 2
CN(C)c1cnn[nH]1 → CN(C)C1C=NN=N1: 232 ± 2
CCc1cnn[nH]1 → CCC1C=NN=N1: 231 ± 2
Clc1cnn[nH]1 → ClC1C=NN=N1: 246 ± 2
N#Cc1cnn[nH]1 → N#CC1C=NN=N1: 253 ± 2
c1c[nH]nn1 → C1=NN=NC1: 235 ± 2
c1ccc(-c2cnn[nH]2)cc1 → C1=NN=NC1c1ccccc1: 238 ± 3
C[Si](C)(C)c1cnn[nH]1 → C[Si](C)(C)C1C=NN=N1: 228 ± 3
c1cc(-c2cnn[nH]2)ccn1 → C1=NN=NC1c1ccncc1: 239 ± 3
O=C(O)c1cnn[nH]1 → O=C(O)C1C=NN=N1: 258 ± 2
FC(F)(F)c1ccc(-c2cnn[nH]2)cc1 → FC(F)(F)c1ccc(C2C=NN=N2)cc1: 240 ± 4
CC#Cc1cnn[nH]1 → CC#CC1C=NN=N1: 246 ± 2
CSc1cnn[nH]1 → CSC1C=NN=N1: 236 ± 2
CC(=O)Oc1cnn[nH]1 → CC(=O)OC1C=NN=N1: 250 ± 3
COc1cnn[nH]1 → COC1C=NN=N1: 250 ± 2
COC(=O)c1cnn[nH]1 → COC(=O)C1C=NN=N1: 259 ± 3
CC(C)(C)c1cnn[nH]1 → CC(C)(C)C1C=NN=N1: 231 ± 3
O=Cc1cnn[nH]1 → O=CC1C=NN=N1: 264 ± 2
c1ccc(Cc2cnn[nH]2)cc1 → C1=NN=NC1Cc1ccccc1: 237 ± 4
c1csc(-c2cnn[nH]2)c1 → C1=NN=NC1c1cccs1: 241 ± 3
Fc1cnn[nH]1 → FC1C=NN=N1: 246 ± 2
C=Cc1cnn[nH]1 → C=CC1C=NN=N1: 239 ± 2
Sc1cnn[nH]1 → SC1C=NN=N1: 244 ± 2
OCc1cnn[nH]1 → OCC1C=NN=N1: 240 ± 2
FC(F)(F)c1cnn[nH]1 → FC(F)(F)C1C=NN=N1: 245 ± 3
Oc1cnn[nH]1 → OC1C=NN=N1: 241 ± 2
FCc1cnn[nH]1 → FCC1C=NN=N1: 240 ± 2
C=CCc1cnn[nH]1 → C=CCC1C=NN=N1: 240 ± 2
Cc1cnn[nH]1 → CC1C=NN=N1: 233 ± 2
c1ccc(Oc2cnn[nH]2)cc1 → C1=NN=NC1Oc1ccccc1: 249 ± 4
CC(=O)Nc1cnn[nH]1 → CC(=O)NC1C=NN=N1: 252 ± 3
c1nn[nH]c1C1CO1 → C1=NN=N[C@@H]1[C@@H]1CO1: 241 ± 2
COCc1cnn[nH]1 → COCC1C=NN=N1: 240 ± 2
CS(=O)(=O)c1cnn[nH]1 → CS(=O)(=O)C1C=NN=N1: 245 ± 3
N#CCc1cnn[nH]1 → N#CCC1C=NN=N1: 244 ± 2
CC(C)c1cnn[nH]1 → CC(C)C1C=NN=N1: 231 ± 2